[R]C1CO1 with hydroxyborane: computed barriers for 16 substituents R (gas phase, no zero-point energy; relative to separate molecules; lowest routes found; machine-learned potential)

R = trifluoromethoxy: BO.FC(F)(F)OC1CO1 → CC(OBO)OC(F)(F)F

barrier, reaction energy (kcal/mol)
R = trifluoromethoxy, 38.0 ± 0.7, -82.7 ± 0.7
R = nitro, 38.3 ± 0.7, -82.5 ± 0.6
R = aminomethyl, 38.9 ± 0.5, -78.5 ± 0.5
R = 2-furyl, 38.6 ± 0.7, -78.7 ± 0.7
R = 4-(trifluoromethyl)phenyl, 41.5 ± 1.1, -77.1 ± 1.1
R = trifluoromethyl, 38.0 ± 0.7, -81.5 ± 0.6
R = ethyl, 40.2 ± 0.5, -79.3 ± 0.5
R = chloromethyl, 38.8 ± 0.5, -80.2 ± 0.5
R = methoxymethyl, 38.1 ± 0.6, -80.7 ± 0.6
R = difluoromethyl, 37.6 ± 0.6, -80.2 ± 0.6
R = 4-pyridyl, 41.9 ± 0.8, -77.2 ± 0.8
R = methylsulfonyl, 37.1 ± 0.7, -81.5 ± 0.6
R = ethynyl, 38.1 ± 0.5, -78.9 ± 0.5
R = methylthio, 42.6 ± 0.5, -79.9 ± 0.5
R = chloro, 39.2 ± 0.5, -81.0 ± 0.4
R = methyl, 37.2 ± 0.5, -78.1 ± 0.4